Partners for COC(=O)/C=C/Cl: lowest computed barriers found (gas phase, electronic energies; relative to separate molecules; closed-shell steps only; ±3 kJ/mol)

| partner | products | barrier (kJ/mol) | reaction energy (kJ/mol) |
|---|---|---|---|
| phosphoric acid | COC(O)(/C=C/Cl)OP(=O)(O)O | 52 | 30 |
| formonitrile oxide | COC(=O)[C@@H]1C=NO[C@H]1Cl | 53 | -186 |
| acetic acid | COC(O)(/C=C/Cl)OC(C)=O | 62 | 29 |
| hydroxyborane | CO/C(=C/CCl)OBO | 69 | -157 |
| imidazole | COC(=O)[C@@H]1[C@@H](Cl)[C@@H]2N=C[C@H]1N2 | 97 | -22 |
| boron trifluoride | CO/C(=C/C(F)Cl)OB(F)F | 118 | 76 |
| hydrogen sulfide | CO/C(O)=C/C(S)Cl | 120 | 23 |
| hydrogen fluoride | CO/C(O)=C/C(F)Cl | 120 | 42 |
| hydroxylamine | CO/C(O)=C/C(Cl)ON | 124 | 15 |
| pyridine | COC(=O)[C@@H]1[C@@H]2C=C[C@@H](N=C2)[C@H]1Cl | 130 | -18 |
| hydrogen cyanide | CO/C=N\C(Cl)C=C=O | 240 | 47 |
| N,N-dimethylvinylamine | CN(C)CCCOC(=O)/C=C/Cl | 304 | -87 |